Easiest reactions found, calculated (electronic energies, gas phase; from a machine-learned potential)

From C=C(C)[C@H]1N[C@@H]1C

| product | barrier (kcal/mol) | reaction energy (kcal/mol) |
|---|---|---|
| C=C(C)[CH-]/[NH+]=C/C | 38.2 ± 0.5 | 18.1 ± 0.5 |
| C=C(C)[CH-]/[NH+]=C\C | 51.1 ± 0.5 | 14.0 ± 0.5 |
| CC(=N)C=C(C)C | 62.5 ± 2.1 | -19.3 ± 0.5 |
| C=C(C)C/N=C/C | 69.6 ± 0.5 | -9.8 ± 0.5 |
| C=CC(N)C(=C)C | 71.7 ± 0.5 | -6.5 ± 0.5 |